Calculated reactions, lowest barriers found (gas phase, electronic energies; reactants and products apart; closed-shell steps only; from a machine-learned potential)

C=C1CSC(Cl)[SiH2]1
→ C=C(C)[SiH2]C(=S)Cl: ΔE 45 ± 2 kJ/mol, Ea = 290 ± 9 kJ/mol
→ C=C(C=S)[SiH2]CCl: ΔE 40 ± 2 kJ/mol, Ea = 307 ± 9 kJ/mol
→ C=C(CCl)[SiH2]C=S: ΔE 74 ± 2 kJ/mol, Ea = 329 ± 2 kJ/mol

---

C=NC1(C)CCC(=C)N1CCl
→ CC1=NCC/C(=N\CCl)CC1: ΔE -10 ± 3 kJ/mol, Ea = 171 ± 3 kJ/mol
→ C=NC(=C)CC/C(C)=N/CCl: ΔE 72 ± 3 kJ/mol, Ea = 284 ± 3 kJ/mol
→ C=NC1(C)CC=C([CH2-])[NH+]1CCl: ΔE 269 ± 3 kJ/mol, Ea = 366 ± 3 kJ/mol
→ [CH-]=C1CCC(C)(N=C)[NH+]1CCl: ΔE 317 ± 3 kJ/mol, Ea = 372 ± 3 kJ/mol
→ C=CCCC(C)(N=C)/N=C/Cl: ΔE 84 ± 3 kJ/mol, Ea = 444 ± 9 kJ/mol

---

CCOC(=C(/N)Cl)/C(C)=N/[SiH3]
→ CCO/C(C(=N)Cl)=C(\C)N[SiH3]: ΔE -33 ± 3 kJ/mol, Ea = 16 ± 3 kJ/mol
→ CCOC(=C=N)/C(C)=N/[SiH3].Cl: ΔE 133 ± 3 kJ/mol, Ea = 235 ± 3 kJ/mol
→ CCOC1=C(C)N([SiH3])C1=N.Cl: ΔE 121 ± 3 kJ/mol, Ea = 285 ± 3 kJ/mol

---

CC/C(CC(C)N)=C(\C)Cl
→ C=C(CC)C(C)Cl.C=CN: ΔE 98 ± 3 kJ/mol, Ea = 252 ± 3 kJ/mol
→ C=CC/C(CC)=C(/C)Cl.N: ΔE 76 ± 3 kJ/mol, Ea = 314 ± 3 kJ/mol
→ CC/C(C)=C(/Cl)CC(C)N: ΔE 0 ± 3 kJ/mol, Ea = 323 ± 3 kJ/mol
→ C.C=C(Cl)C(=C)CC(C)N: ΔE 87 ± 3 kJ/mol, Ea = 339 ± 9 kJ/mol
→ C.CC/C(CC=N)=C(\C)Cl: ΔE 68 ± 3 kJ/mol, Ea = 363 ± 9 kJ/mol

---

COC1(O)OCC1(C)C
→ COC(=O)C(C)(C)CO: ΔE -102 ± 2 kJ/mol, Ea = 132 ± 2 kJ/mol
→ CC1(C)COC1=O.CO: ΔE 5 ± 2 kJ/mol, Ea = 162 ± 2 kJ/mol
→ C=C(C)C.COC(=O)O: ΔE -56 ± 2 kJ/mol, Ea = 231 ± 2 kJ/mol

---

C=C[C@H](O)[C@H](C)C#CC=C=O
→ C=C[C@@H]1OC(O)=CC#C[C@H]1C: ΔE 71 ± 2 kJ/mol, Ea = 238 ± 2 kJ/mol
→ C=C[C@@H]1OC(=O)C=C=C[C@H]1C: ΔE -42 ± 2 kJ/mol, Ea = 243 ± 2 kJ/mol
→ C=C[C@@H]1OC(C=C=O)=C[C@H]1C: ΔE -110 ± 2 kJ/mol, Ea = 325 ± 2 kJ/mol

---

ClCC1NN1.N=C=C=O
→ [NH2+]=C=C([O-])N1NC1CCl: ΔE -101 ± 3 kJ/mol, Ea = 40 ± 3 kJ/mol
→ N=C=C(O)N1NC1CCl: ΔE -101 ± 3 kJ/mol, Ea = 85 ± 3 kJ/mol
→ O=C(Cl)CC1NN1.[C-]#[NH+]: ΔE -154 ± 3 kJ/mol, Ea = 217 ± 3 kJ/mol

---

C=C(C#N)CO.O=C(F)/N=C/F
→ N#C[C@]1(CO)C[C@@H](F)N=C(F)O1: ΔE -76 ± 4 kJ/mol, Ea = 106 ± 4 kJ/mol
→ N#C[C@]1(CO)COC(F)=N[C@@H]1F: ΔE -73 ± 4 kJ/mol, Ea = 127 ± 4 kJ/mol
→ C=C(C#N)COC(O)(F)/N=C/F: ΔE -36 ± 4 kJ/mol, Ea = 147 ± 4 kJ/mol
→ OCC1=C=NC(F)(/N=C/F)OC1: ΔE 174 ± 4 kJ/mol, Ea = 221 ± 4 kJ/mol

---

C/C=C(/C)NC(C)=O
→ C=C(O)N/C(C)=C\C: ΔE 98 ± 2 kJ/mol, Ea = 280 ± 2 kJ/mol
→ C=C=CC.CC(=N)O: ΔE 185 ± 2 kJ/mol, Ea = 297 ± 2 kJ/mol
→ C=CC(C)=N.CC=O: ΔE 147 ± 2 kJ/mol, Ea = 324 ± 2 kJ/mol
→ C=C=O.CCC(C)=N: ΔE 144 ± 2 kJ/mol, Ea = 327 ± 3 kJ/mol
→ C.C/C=C(/C)N=C=O: ΔE 49 ± 2 kJ/mol, Ea = 348 ± 2 kJ/mol
→ C=C/C(C)=N\C(C)O: ΔE 98 ± 2 kJ/mol, Ea = 382 ± 2 kJ/mol
→ C.CC=C=NC(C)=O: ΔE 148 ± 2 kJ/mol, Ea = 445 ± 2 kJ/mol

---

C=C(N)N.CC#CSCBr
→ C/C=C(/CC(=N)N)SCBr: ΔE -189 ± 3 kJ/mol, Ea = 103 ± 3 kJ/mol
→ CC1=C(CBr)SCC1(N)N: ΔE -233 ± 3 kJ/mol, Ea = 263 ± 3 kJ/mol

---

C1=NC12CCS2.CN(C)C(=N)F
→ CN(C)[C@]1(F)NSCCC2=N[C@@H]21: ΔE -87 ± 4 kJ/mol, Ea = 239 ± 9 kJ/mol

---

C[C@H]1[C@H](O)OCN1O
→ CC(C=O)N(O)CO: ΔE 41 ± 2 kJ/mol, Ea = 198 ± 2 kJ/mol
→ C[C@@H]1N=CO[C@H]1O.O: ΔE -141 ± 2 kJ/mol, Ea = 228 ± 2 kJ/mol
→ CC1=NCOC1O.O: ΔE -118 ± 2 kJ/mol, Ea = 251 ± 2 kJ/mol
→ C[C@@H]1N[C@H](O)O[C@H]1O: ΔE -168 ± 2 kJ/mol, Ea = 297 ± 2 kJ/mol